Computed reactions, easiest found (gas phase, electronic energies; reactants and products apart; machine-learned potential, ±0.8 kcal/mol)

O=C1CN2ON=C12.SN1C=C1
* O=C1C=N/C1=N\O.SN1C=C1, activation energy 20 kcal/mol, reaction energy -59 kcal/mol